Calculated reactions, lowest barriers found (gas phase, electronic energies; products apart; machine-learned potential, ±0.02 eV)

Reactions of C[C@]1(C(=O)F)C[C@H]1O
→ C/C(CC=O)=C(/O)F: barrier 0.78 eV, energy change 0.26 eV
→ C[C@]12C[C@H]1O[C@]2(O)F: barrier 2.93 eV, energy change 1.08 eV
→ CC(/C=C\O)=C(/O)F: barrier 3.11 eV, energy change 0.50 eV
→ CC(C)(C=O)C(=O)F: barrier 3.32 eV, energy change -0.56 eV
→ CC1(C(=O)F)C=C1.O: barrier 3.34 eV, energy change 1.63 eV
→ C[C@]1(F)C[C@H]1O.[C-]#[O+]: barrier 4.19 eV, energy change 1.04 eV